Computed activation energies (electronic energies, gas phase; relative to separate molecules; closed-shell steps only)

Reactant: C=C(C)[C@](C)(S)[C@@H](C)N
Product: C=C(C)/C(C)=C(/C)N.S
Barrier: 62.9 ± 2.1 kcal/mol

Reactant: C=C(C)[C@](C)(S)[C@@H](C)N
Product: C=C(C)[C-](C)[SH2+].CC=N
Barrier: 73.1 ± 0.6 kcal/mol

Reactant: C=C(C)[C@](C)(S)[C@@H](C)N
Product: C=C(C)C(C)(C)C(N)S
Barrier: 76.2 ± 0.6 kcal/mol

---

Reactant: C/C(N)=N\NC(C)C#N
Product: CC(=N)NNC(C)C#N
Barrier: 45.9 ± 0.6 kcal/mol

Reactant: C/C(N)=N\NC(C)C#N
Product: CC=C=NC(C)(N)N=N
Barrier: 48.5 ± 0.6 kcal/mol

Reactant: C/C(N)=N\NC(C)C#N
Product: CC(N)=[N+]=[N-].CCC#N
Barrier: 75.0 ± 2.1 kcal/mol

Reactant: C/C(N)=N\NC(C)C#N
Product: C.CC(C#N)NN=C=N
Barrier: 102.9 ± 0.6 kcal/mol

---

Reactant: CC(C=S)N(C)CCO
Product: C/C=C\S.C/N=C/CO
Barrier: 48.2 ± 0.7 kcal/mol

Reactant: CC(C=S)N(C)CCO
Product: C/C(=C\S)N(C)CCO
Barrier: 66.4 ± 0.6 kcal/mol

Reactant: CC(C=S)N(C)CCO
Product: CC1CSOCCN1C
Barrier: 94.0 ± 0.7 kcal/mol

Reactant: CC(C=S)N(C)CCO
Product: C=O.CC(C=S)N(C)C
Barrier: 96.1 ± 0.6 kcal/mol

---

Reactant: CCC1(C)CC12CC2
Product: C/C=C1\CC1(C)CC
Barrier: 73.0 ± 0.3 kcal/mol

Reactant: CCC1(C)CC12CC2
Product: CC[C@@]12C[C@]1(CC)C2
Barrier: 85.0 ± 2.0 kcal/mol

Reactant: CCC1(C)CC12CC2
Product: CCC(C)(C)C1=CC1
Barrier: 91.7 ± 2.0 kcal/mol

Reactant: CCC1(C)CC12CC2
Product: CCC1=CC1(C)CC
Barrier: 102.2 ± 0.3 kcal/mol

---

Reactant: C=C(N)/C(SC)=C(\S)Cl
Product: CS/C(C(=S)Cl)=C(/C)N
Barrier: 14.8 ± 0.6 kcal/mol

Reactant: C=C(N)/C(SC)=C(\S)Cl
Product: C=C(N)C(=C=S)SC.Cl
Barrier: 51.6 ± 0.6 kcal/mol

---

Reactant: CC#C/C(=C\F)CC
Product: C=C.CC=C=C=CF
Barrier: 68.3 ± 0.6 kcal/mol

Reactant: CC#C/C(=C\F)CC
Product: C=C=C=C(CC)CF
Barrier: 77.1 ± 0.6 kcal/mol

Reactant: CC#C/C(=C\F)CC
Product: CC#CC1(CF)CC1
Barrier: 79.7 ± 2.1 kcal/mol

Reactant: CC#C/C(=C\F)CC
Product: CC#C[C@H]1[C@@H](C)[C@@H]1F
Barrier: 84.6 ± 2.1 kcal/mol

---

Reactant: CN[C@]12C[C@@]1(C)N2
Product: C=C(C)C(=N)NC
Barrier: 31.3 ± 0.5 kcal/mol

Reactant: CN[C@]12C[C@@]1(C)N2
Product: C/N=C1\C[C-](C)[NH2+]1
Barrier: 62.1 ± 0.5 kcal/mol

---

Reactant: COC(=C=C(N)N=S)C(N)[SiH3]
Product: CO/C(=C\C(N)=[N+]=S)C(N)[SiH2-]
Barrier: 24.0 ± 2.2 kcal/mol

Reactant: COC(=C=C(N)N=S)C(N)[SiH3]
Product: COS/N=C(/N)C#CC(N)[SiH3]
Barrier: 32.2 ± 2.2 kcal/mol

Reactant: COC(=C=C(N)N=S)C(N)[SiH3]
Product: C=[O+]/C(=C/C(N)=N\[S-])C(N)[SiH3]
Barrier: 34.1 ± 2.1 kcal/mol

---

Reactant: C=C(F)C(C)(C)SCC
Product: CC(C)=C(C)F.CC=S
Barrier: 41.0 ± 0.6 kcal/mol

Reactant: C=C(F)C(C)(C)SCC
Product: C#CC(C)(C)SCC.F
Barrier: 74.0 ± 0.6 kcal/mol

Reactant: C=C(F)C(C)(C)SCC
Product: CCC1(F)CSC1(C)C
Barrier: 86.5 ± 2.1 kcal/mol

Reactant: C=C(F)C(C)(C)SCC
Product: C=C1CCSC1(C)C.F
Barrier: 87.5 ± 0.6 kcal/mol

---

Reactant: COC(S)(COCN)C(N)=O
Product: CO.NCOCC(=S)C(N)=O
Barrier: 40.9 ± 0.8 kcal/mol

Reactant: COC(S)(COCN)C(N)=O
Product: COC(S)(CO)C(N)=O.[CH]N
Barrier: 46.0 ± 0.8 kcal/mol

Reactant: COC(S)(COCN)C(N)=O
Product: C=N.COC(S)(CO)C(N)=O
Barrier: 55.6 ± 0.8 kcal/mol

Reactant: COC(S)(COCN)C(N)=O
Product: C=C(S)OC.C=O.NC(N)=O
Barrier: 67.2 ± 0.8 kcal/mol

Reactant: COC(S)(COCN)C(N)=O
Product: C=O.NCOC/C(S)=C(\N)O
Barrier: 70.4 ± 0.8 kcal/mol

Reactant: COC(S)(COCN)C(N)=O
Product: COC(=S)COCN.NC=O
Barrier: 77.6 ± 0.8 kcal/mol

---

Reactant: NC(N)=C1CN1.OC/C(O)=C/Cl
Product: N=C(N)[C@]1([C@](O)(CO)CCl)CN1
Barrier: 25.7 ± 0.8 kcal/mol

Reactant: NC(N)=C1CN1.OC/C(O)=C/Cl
Product: NC(N)(C1=NC1)[C@H](Cl)[C@@H](O)CO
Barrier: 32.4 ± 0.8 kcal/mol

Reactant: NC(N)=C1CN1.OC/C(O)=C/Cl
Product: NC(N)C1(OC/C(O)=C/Cl)CN1
Barrier: 59.2 ± 0.8 kcal/mol

---

Reactant: S[C@]12BCC[C@H]1C2
Product: [BH2-]1CCC2CC2=[S+]1
Barrier: 48.3 ± 0.8 kcal/mol

Reactant: S[C@]12BCC[C@H]1C2
Product: S=C1BCCCC1
Barrier: 58.4 ± 0.5 kcal/mol

Reactant: S[C@]12BCC[C@H]1C2
Product: CC1CCBC1=S
Barrier: 61.7 ± 0.5 kcal/mol

Reactant: S[C@]12BCC[C@H]1C2
Product: CC1CC=[BH-]C1=[SH+]
Barrier: 65.2 ± 2.1 kcal/mol

Reactant: S[C@]12BCC[C@H]1C2
Product: SC1=CCCCB1
Barrier: 74.1 ± 0.5 kcal/mol